Computed activation energies (electronic energies, gas phase; relative to separate molecules; ±4 kJ/mol)

reactant: C/[CH:3]=C(\CCl)[SH:4].C=NO[C:1](Br)=[CH2:2]
product: C=NO[C@:1](Br)([CH3:2])[C@@H:3](C)C(CCl)=[S:4]
bonds: broken S4-H5; formed C1-C3, C2-H5
barrier: 94 kJ/mol